[1,4] shift of a group: 12 computed examples (electronic energies, gas phase; closed-shell steps only)

reaction energy, barrier in kcal/mol
C=[N+](C)CS(C)=O → C=NC[S+](C)OC: +13 ± 1, 61 ± 1
C=[N+](C)CC(=O)OC → C=NCC(=O)[O+](C)C: +46 ± 1, 79 ± 1
C=[N+](C)CC(=O)O → C=NCC(=O)[OH+]C: +50 ± 1, 81 ± 1
C=CSC1(O)CC1=S → O[C-]1CC(=S)CC=[S+]1: -5 ± 1, 31 ± 2
C=C(CS)OC(=S)CC(C)N → C=C([O-])C[SH+]C(=S)CC(C)N: +47 ± 1, 48 ± 1
C=C(OO)C1=C(O)PCN1F → C=C(OO)C1=NC[PH](F)=C1O: -40 ± 1, 24 ± 1
C=[N+](C)CB(O)O → C=NCB(O)[OH+]C: +46 ± 1, 82 ± 1
C=[N+](C)CC(=O)OC → C=NC/C(OC)=[O+]/C: +27 ± 1, 65 ± 1
C=[N+](C)CC1CO1 → C=NCC1C[O+]1C: +29 ± 1, 67 ± 1
C=[N+](C)Cc1ccco1 → C=NCc1ccc[o+]1C: +49 ± 1, 80 ± 1
C=[N+](C)CCOC → C=NCC[O+](C)C: +31 ± 1, 71 ± 1
C=[N+](C)C[N+](=O)[O-] → C=NC[N+](=O)OC: +22 ± 1, 62 ± 1